Calculated reactions, lowest barriers found (gas phase, no zero-point energy; reactants and products apart; closed-shell steps only; from a machine-learned potential)

C=C1CNCC/C1=C/O

| product | barrier (kcal/mol) | reaction energy (kcal/mol) | kind |
|---|---|---|---|
| CC1=C(C=O)CCNC1 | 24.1 ± 0.6 | -10.5 ± 0.6 | [1,5] hydrogen shift |
| C=NCC(=C)C(=C)CO | 68.9 ± 0.6 | 21.8 ± 0.6 |  |
| C=C1CNCCC1C=O | 70.4 ± 0.7 | -3.8 ± 0.6 |  |
| CC12CN1CC/C2=C/O | 83.4 ± 0.6 | 14.3 ± 0.6 |  |


O=C=NNCBr.OC1(S)C=CC1

| product | barrier (kcal/mol) | reaction energy (kcal/mol) | kind |
|---|---|---|---|
| O=C(/N=N/CBr)[C@H]1CC[C@]1(O)S | 29.6 ± 0.8 | -23.8 ± 0.8 | addition |
| O/C(=N/NCBr)SC1(O)C=CC1 | 33.9 ± 0.8 | -17.6 ± 0.8 | addition |
| O/C(=N\NCBr)[C@H]1C=C[C@@]1(O)S | 34.9 ± 0.8 | -19.2 ± 0.8 | addition |


C=C1C[C@](C)(SNCF)[C@@H]1C

| product | barrier (kcal/mol) | reaction energy (kcal/mol) | kind |
|---|---|---|---|
| C=NS[C@@]1(C)CC(=C)[C@H]1C.F | 46.3 ± 0.8 | 12.4 ± 0.8 | loss of hydrogen fluoride |


CN=C=C(C)/C=C/Cl

| product | barrier (kcal/mol) | reaction energy (kcal/mol) | kind |
|---|---|---|---|
| C/N=C1\C(C)=CC1Cl | 32.8 ± 0.6 | -1.8 ± 0.6 | ring closure (ring of 4) |
| CC1=CC(Cl)N(C)[C]1 | 38.8 ± 0.6 | 9.1 ± 0.6 | ring closure (ring of 5) |
| C/C(C#N)=C/C(C)Cl | 47.5 ± 2.1 | -32.8 ± 0.6 | [1,5] shift of a group |


C=CSC(O)CCC

| product | barrier (kcal/mol) | reaction energy (kcal/mol) | kind |
|---|---|---|---|
| CC=S.CCCC=O | 35.4 ± 0.6 | 11.2 ± 0.6 |  |
| CC/C=C\O.CC=S | 45.8 ± 0.6 | 19.7 ± 0.6 |  |
| C=CS.CCCC=O | 49.0 ± 0.6 | 13.9 ± 0.6 |  |
| CCCC1OCCS1 | 67.6 ± 0.6 | -11.2 ± 0.6 |  |
| C=CSC=O.CCC | 90.1 ± 0.6 | 8.1 ± 0.6 |  |


CC1=CCC(C)(Cl)O1

| product | barrier (kcal/mol) | reaction energy (kcal/mol) | kind |
|---|---|---|---|
| Cc1ccc(C)o1.Cl | 32.9 ± 0.6 | 4.0 ± 0.6 | loss of hydrogen chloride |
| CC(=O)C/C=C(/C)Cl | 58.9 ± 0.6 | 3.5 ± 0.6 |  |
| CC1=CCC(CCl)O1 | 67.7 ± 0.6 | 5.8 ± 0.6 |  |
| C=C(Cl)CCC(C)=O | 75.4 ± 0.6 | 5.3 ± 0.6 |  |


COCOCC(=O)PS

| product | barrier (kcal/mol) | reaction energy (kcal/mol) | kind |
|---|---|---|---|
| COCOC/C(O)=P\S | 46.5 ± 0.6 | 5.7 ± 0.6 | [1,3] hydrogen shift |
| COCOCC1OP1S | 58.5 ± 2.1 | -1.4 ± 0.6 |  |
| COCOC.P=S.[C-]#[O+] | 59.8 ± 0.6 | 21.4 ± 0.6 |  |
| COCOCC=O.P=S | 65.2 ± 0.7 | 22.2 ± 0.6 |  |
| COCO/C=C(/O)PS | 68.6 ± 0.6 | 8.1 ± 0.6 | [1,3] hydrogen shift |
| COCOC.O=C=PS | 74.3 ± 0.7 | 16.8 ± 0.6 |  |
| COCOC=C=O.PS | 74.9 ± 0.6 | 38.0 ± 0.6 |  |


CCNC(=S)C=O

| product | barrier (kcal/mol) | reaction energy (kcal/mol) | kind |
|---|---|---|---|
| CC/N=C(/S)C=O | 47.1 ± 0.5 | 20.1 ± 0.5 | [1,3] hydrogen shift |
| CCN[C]S.[C-]#[O+] | 58.4 ± 0.6 | 43.8 ± 0.5 | loss of carbon monoxide |
| C=C.N=C(S)C=O | 61.3 ± 0.5 | 35.8 ± 0.5 | loss of ethylene |
| C=C.NC(=S)C=O | 86.2 ± 0.5 | 24.1 ± 0.5 | loss of ethylene |


B/C=C\CN.C=C=[BH-]C#[O+]

| product | barrier (kcal/mol) | reaction energy (kcal/mol) | kind |
|---|---|---|---|
| CC1=C(OB/C=C\CN)B1 | 14.1 ± 0.7 | -56.5 ± 0.7 |  |
| B[C@H]1CC2=C(B2)O[C@H]1CN | 26.4 ± 0.7 | -19.5 ± 0.7 |  |
| NC/C=C\BCC1=C(O)B1 | 31.7 ± 0.7 | -28.0 ± 0.7 |  |


CC[C@H](O)[C@@H](Cl)[SiH2]CN

| product | barrier (kcal/mol) | reaction energy (kcal/mol) | kind |
|---|---|---|---|
| CC/C=C\Cl.NC[SiH2]O | 37.3 ± 0.6 | -9.1 ± 0.6 |  |
| CC/C=C(/Cl)[SiH2]CN.O | 63.9 ± 0.6 | 11.2 ± 0.6 | loss of water |
| CCC(O)/C=[SiH]/CN.Cl | 68.3 ± 0.6 | 33.7 ± 0.6 | loss of hydrogen chloride |
| C/C=C/C(Cl)[SiH2]CN.O | 70.4 ± 0.6 | 13.0 ± 0.6 | loss of water |
| CC.NC[SiH2]C(Cl)C=O | 91.5 ± 0.6 | 15.4 ± 0.6 | loss of ethane |


CCC(=C=C(C)Cl)C(C)O

| product | barrier (kcal/mol) | reaction energy (kcal/mol) | kind |
|---|---|---|---|
| CC=O.CCC#CC(C)Cl | 45.9 ± 0.7 | 16.3 ± 0.7 | loss of acetaldehyde |
| CC#C/C(CC)=C(\C)O.Cl | 46.3 ± 0.7 | 9.2 ± 0.7 | loss of hydrogen chloride |
| CC#C/C(=C/C)C(C)O.Cl | 46.7 ± 0.8 | 15.0 ± 0.7 | loss of hydrogen chloride |
| CC#C/C(=C\C)C(C)O.Cl | 48.8 ± 0.7 | 13.2 ± 0.7 | loss of hydrogen chloride |
| CC[C@]1(/C=C(\C)Cl)O[C@H]1C | 65.3 ± 0.7 | -3.9 ± 0.7 |  |
| C=CC(=C=C(C)Cl)CC.O | 70.3 ± 0.7 | 12.0 ± 0.7 | loss of water |
| CC=O.CCC=C=C(C)Cl | 74.2 ± 2.1 | 16.1 ± 0.7 | loss of acetaldehyde |
| CCC1=C([C@H](C)Cl)O[C@H]1C | 79.6 ± 0.8 | -1.9 ± 0.7 |  |
| CCC1=C[C@](C)(Cl)O[C@@H]1C | 86.6 ± 0.7 | -29.8 ± 0.7 |  |
| C.CCC(=C=C(C)Cl)C=O | 89.8 ± 0.7 | 9.3 ± 0.7 | loss of methane |
| CCC1=C[C@](C)(Cl)O[C@H]1C | 90.1 ± 0.7 | -30.0 ± 0.7 |  |


C[C@H](OC(N)=O)[C@@](C)(N)C=O

| product | barrier (kcal/mol) | reaction energy (kcal/mol) | kind |
|---|---|---|---|
| C/C(N)=C/O.C=COC(N)=O | 55.4 ± 0.8 | 32.7 ± 0.8 |  |
| C[C@H](O)[C@@](C)(N)C=O.N=C=O | 59.7 ± 0.8 | 21.7 ± 0.8 | loss of isocyanic acid |
| C=C(N)C(C)OC(N)=O.C=O | 77.6 ± 0.8 | 28.6 ± 0.8 | loss of formaldehyde |